Calculated reactions, lowest barriers found (gas phase, electronic energies; reactants and products apart; ±0.04 eV)

C/C(S)=C\CBr.ONC1=CCN1

| product | barrier (eV) | reaction energy (eV) |
|---|---|---|
| C/C(S)=C\CBr.O/N=C1/CCN1 | 0.36 | -1.00 |
| C[C@H](S)[C@H](CBr)[C@H]1CN=C1NO | 1.09 | -1.55 |
| CC(=S)[C@H](CBr)[C@@H]1CN[C@H]1NO | 1.20 | -1.43 |
| C[C@H](S)[C@H](CBr)[C@@H]1CN=C1NO | 1.28 | -1.61 |